Substituent effects on [R]C(O)(O)CC(F)(F)F, computed (gas phase, electronic energies; closed-shell steps only; lowest routes found; ±0.8 kcal/mol)

R = phenyl: OC(O)(CC(F)(F)F)c1ccccc1 → CC(F)(F)F.O=C(O)c1ccccc1

barrier, kcal/mol
O=C(O)CC(O)(O)CC(F)(F)F → CC(F)(F)F.O=C(O)CC(=O)O: 83.0
OC(O)CC(F)(F)F → CC(F)(F)F.O=CO: 78.5
OC(O)(CC(F)(F)F)c1ccccc1 → CC(F)(F)F.O=C(O)c1ccccc1: 74.1
C=C(C)C(O)(O)CC(F)(F)F → C=C(C)C(=O)O.CC(F)(F)F: 72.5
OC(O)(CC(F)(F)F)C1CCC1 → CC(F)(F)F.O=C(O)C1CCC1: 73.0